Ring opening, calculated (gas phase, no zero-point energy; closed-shell steps only; from a machine-learned potential)

(barrier; kcal/mol)
- CC1(C)C(=O)C1(N)Br → CC(C)=C([O-])C(=[NH2+])Br: 15.7 ± 0.6
- CC#CC1CC=N1 → C=C/N=C\C#CC: 36.7 ± 0.5
- O=C=C1SCC(F)S1 → O=C=C=[S+]CC(F)[S-]: 59.0 ± 2.1
- CC/C(C)=N/C1(C)C=C(C)N1 → CC/C(C)=N/C(C)=C/C(C)=N: 26.2 ± 0.8
- CC1=COC12CC2 → CC(C=O)=C1CC1: 32.7 ± 0.3
- C/C=C(\C)ON1C=CC1O → C/C=C(\C)O/N=C/C=C\O: 22.6 ± 0.7
- BrOOC1=CSC1 → C=C(C=S)OOBr: 28.2 ± 0.5
- NNC1=C=CC1=C=O → NNC#CC=C=C=O: 21.3 ± 0.7
- CN(C)CN1CN1 → [CH2-]/[NH+]=N/CN(C)C: 44.4 ± 0.5
- C=C=C(C)CC1=CCO1 → C=C=C(C)CC(=O)C=C: 27.7 ± 0.4
- O=C1[C@@H](Cl)N[C@H]2C[C@@H]12 → [O-]C1=CCC=[NH+]C1Cl: 35.0 ± 0.6
- C=C(/C=C/C1CO1)N(C)C → C=[O+][CH-]/C=C/C(=C)N(C)C: 57.2 ± 2.1